Loss of water: 15 computed examples (gas phase, electronic energies; products apart; closed-shell steps only; machine-learned potential)

(barrier, reaction energy; kcal/mol)
- CC/C(CO)=C(/O)BS → C=C(CC)C(=O)BS.O: 35.7 ± 0.6, 7.6 ± 0.6
- C[C@@H]1OS[C@]1(O)S → CC1OSC1=S.O: 38.7 ± 0.5, 1.2 ± 0.5
- C/C(=C1/OCSS1)C(O)S → C/C(C=S)=C1/OCSS1.O: 38.8 ± 0.7, 4.7 ± 0.7
- C/C(CO)=C(/N)C(=O)O → C=C(C)C(=N)C(=O)O.O: 41.6 ± 0.6, 9.4 ± 0.6
- CC(C)[C@@H](O)N[C@@H](C)O → CC(C)=CNC(C)O.O: 55.2 ± 0.6, 12.1 ± 0.6
- CC(C)[C@@H](O)N[C@@H](C)O → CC(C)/C=N/C(C)O.O: 55.8 ± 0.6, 11.1 ± 0.6
- NC(O)C=C=C=O → N=CC=C=C=O.O: 57.4 ± 0.5, 11.8 ± 0.5
- CCCC(O)(Br)NC → CCC/C(Br)=N\C.O: 65.1 ± 0.6, 16.7 ± 0.6
- ON1CCOCC1 → C1=NCCOC1.O: 65.5 ± 0.5, -20.8 ± 0.5
- CCC(=O)C(C)(O)CC → C=C(CC)C(=O)CC.O: 72.3 ± 0.4, 16.3 ± 0.4
- CC(C)(S)/C=C\NCCO → C=CN/C=C\C(C)(C)S.O: 73.8 ± 0.7, 8.4 ± 0.7
- O[C@@H]1CO[C@H](C=S)C1 → O.S=CC1CC=CO1: 76.6 ± 0.6, 10.3 ± 0.6
- C/N=N/[C@@](O)(CN)[C@H](C)S → C/N=N/C(=C/N)C(C)S.O: 77.0 ± 0.7, 8.8 ± 0.7
- CCC(=O)C(C)(O)CC → C/C=C(\C)C(=O)CC.O: 77.8 ± 0.4, 14.1 ± 0.4
- CC[C@@H]1C[C@]1(O)[C@@H](F)C(=N)S → CCC1=C(C(F)C(=N)S)C1.O: 86.5 ± 0.8, 36.0 ± 0.8